Calculated reactions, lowest barriers found (electronic energies, gas phase; reactants and products apart; closed-shell steps only; machine-learned potential)

{"reactant": "COP(C)N(C)N", "reactions_kj_mol": [{"product": "C.CO/P=[N+](\\C)[NH-]", "reaction_energy": 145, "barrier": 284, "error": 2, "type": "loss of methane"}, {"product": "C=O.CPN(C)N", "reaction_energy": 156, "barrier": 313, "error": 2, "type": "loss of formaldehyde"}]}

---

{"reactant": "C=P(C)(C)C.c1coc(C2CO2)c1", "reactions_kj_mol": [{"product": "CP1(C)(C)CC(c2ccco2)CO1", "reaction_energy": -245, "barrier": 148, "error": 9}, {"product": "CP(C)(C)(C)O/C=C/c1ccco1", "reaction_energy": -177, "barrier": 161, "error": 9}]}